Computed reactions and barriers (gas phase, electronic energies; relative to separate molecules; ±0.8 kcal/mol)

reactant: C=CC(C#[CH:3])=[O:4].NS[C:1]1=[N:2]C1Cl
product: C=CC1=C=[CH:3][N:2]2[C@H](Cl)[C@@:1]2(SN)[O:4]1
bonds: formed C1-O4, N2-C3
barrier: 26 kcal/mol
reaction energy: 1 kcal/mol

reactant: C=CC(=O)[C:4]#[CH:3].NS[C:1]1=N[CH:2]1Cl
product: C=CC(=O)[C:4]([C:1]1(SN)N=[C:2]1Cl)=[CH2:3]
bonds: broken C2-H5; formed C1-C4, H5-C3
barrier: 36 kcal/mol
reaction energy: -35 kcal/mol

reactant: C#CC(=O)[CH:3]=[CH2:4].NS[C:1]1=N[CH:2]1Cl
product: C#CC(=O)[C@H:3]([C@@:1]1(SN)N=[C:2]1Cl)[CH3:4]
bonds: broken C2-H5; formed C1-C3, H5-C4
barrier: 44 kcal/mol
reaction energy: -19 kcal/mol

reactant: C=CC(C#[CH:2])=[O:3].NSC1=N[CH:1]1Cl
product: C=CC(=C=[CH:2][C:1]1(Cl)N=C1SN)[OH:3]
bonds: broken C1-H4; formed C1-C2, H4-O3
barrier: 57 kcal/mol
reaction energy: -20 kcal/mol